Easiest reactions found, calculated (electronic energies, gas phase; reactants and products apart; closed-shell steps only)

C[C@@H]1C(O)=C2C[C@H]21
→ C[C@@H]1C(=O)[C@H]2C[C@@H]12: activation energy 106 ± 1 kJ/mol, energy change -216 ± 1 kJ/mol
→ C/C=C/CC#CO: activation energy 132 ± 1 kJ/mol, energy change -104 ± 1 kJ/mol

CC1=CN(S)C1.O=C1C=CC1Cl
→ C[C@@]1([C@H]2C=C([O-])[C@H]2Cl)C=[N+](S)C1: activation energy 87 ± 4 kJ/mol, energy change +64 ± 4 kJ/mol
→ CC1(C2C=C(Cl)C2=O)CN(S)C1: activation energy 114 ± 4 kJ/mol, energy change -140 ± 4 kJ/mol
→ CC1=CN(S)[C@@H]1[C@@]1(O)C=C[C@H]1Cl: activation energy 161 ± 4 kJ/mol, energy change -70 ± 4 kJ/mol
→ C[C@@]12CN(S)[C@@H]1[C@@H]1C=C(O2)[C@H]1Cl: activation energy 175 ± 4 kJ/mol, energy change +95 ± 4 kJ/mol
→ CC1=CN(SC(=O)/C=C\CCl)C1: activation energy 237 ± 4 kJ/mol, energy change -150 ± 4 kJ/mol

C/C(=C/[C@@H](C)N)[C@H](C)O
→ C[C@@H]1O[C@]1(C)C[C@@H](C)N: activation energy 307 ± 3 kJ/mol, energy change +34 ± 3 kJ/mol
→ C.C/C(O)=C(C)/C=C/N: activation energy 315 ± 3 kJ/mol, energy change +50 ± 3 kJ/mol
→ C=C/C(C)=C\C(C)N.O: activation energy 326 ± 3 kJ/mol, energy change +54 ± 3 kJ/mol
→ C[C@H]([C@H]1N[C@@H]1C)[C@H](C)O: activation energy 345 ± 3 kJ/mol, energy change +50 ± 3 kJ/mol
→ C/C=C/C(C)N.CC=O: activation energy 369 ± 3 kJ/mol, energy change +67 ± 3 kJ/mol
→ C.CC(=C/O)/C=C(\C)N: activation energy 373 ± 3 kJ/mol, energy change +47 ± 3 kJ/mol
→ C=C(C)C(C)O.CC=N: activation energy 374 ± 9 kJ/mol, energy change +83 ± 3 kJ/mol

C/C=C(\N=N)C(O)NC
→ C/C=C(/C=O)N=N.CN: activation energy 182 ± 3 kJ/mol, energy change +63 ± 3 kJ/mol
→ C=C/C(=N\N)C(O)NC: activation energy 189 ± 3 kJ/mol, energy change -21 ± 3 kJ/mol
→ CN[C@@H](O)C1=NN[C@@H]1C: activation energy 214 ± 3 kJ/mol, energy change +24 ± 3 kJ/mol
→ CC=C=NN.CNC=O: activation energy 215 ± 3 kJ/mol, energy change +41 ± 3 kJ/mol
→ C=[NH+]C(O)/C(=C/C)[N-]N: activation energy 225 ± 3 kJ/mol, energy change +186 ± 9 kJ/mol
→ C/C=[C-]\[NH+]=N.CNC=O: activation energy 225 ± 3 kJ/mol, energy change +169 ± 3 kJ/mol
→ C/C=C(/C=N/C)N=N.O: activation energy 262 ± 3 kJ/mol, energy change +55 ± 3 kJ/mol
→ CC/C=C(/O)NC.N#N: activation energy 322 ± 9 kJ/mol, energy change -217 ± 3 kJ/mol

C=C(F)C(Br)(CC)OC
→ C=O.CC/C(Br)=C(/C)F: activation energy 225 ± 3 kJ/mol, energy change +48 ± 3 kJ/mol
→ C=C.CO/C(Br)=C(/C)F: activation energy 266 ± 3 kJ/mol, energy change +133 ± 3 kJ/mol
→ C#CC(Br)(CC)OC.F: activation energy 332 ± 3 kJ/mol, energy change +116 ± 3 kJ/mol
→ CCC(=O)C(F)(Br)CC: activation energy 334 ± 3 kJ/mol, energy change -99 ± 3 kJ/mol

C#C[C@@](C)(CC)[C@H](C)CC
→ C=C.C=C=C(C)C(C)CC: activation energy 239 ± 2 kJ/mol, energy change +96 ± 2 kJ/mol
→ C#C.CC/C(C)=C(\C)CC: activation energy 415 ± 2 kJ/mol, energy change +107 ± 2 kJ/mol

C=C(N)C(N)=O
→ CC(=[NH2+])C(=N)[O-]: activation energy 191 ± 2 kJ/mol, energy change +97 ± 2 kJ/mol
→ C=C(N)C(=N)O: activation energy 197 ± 2 kJ/mol, energy change +55 ± 2 kJ/mol
→ C=C1NC1(N)O: activation energy 254 ± 2 kJ/mol, energy change +212 ± 2 kJ/mol
→ N=C1CC1(N)O: activation energy 269 ± 2 kJ/mol, energy change +214 ± 2 kJ/mol
→ NC1=C(N)OC1: activation energy 285 ± 2 kJ/mol, energy change +194 ± 2 kJ/mol
→ CC(=N)C(N)=O: activation energy 296 ± 2 kJ/mol, energy change -17 ± 2 kJ/mol
→ NC1=CC1(N)O: activation energy 324 ± 2 kJ/mol, energy change +237 ± 2 kJ/mol
→ C=C=N.N.[C-]#[O+]: activation energy 330 ± 2 kJ/mol, energy change +191 ± 2 kJ/mol
→ C=CN.N=C=O: activation energy 342 ± 2 kJ/mol, energy change +85 ± 2 kJ/mol

CSCC(C)CF
→ C=C(C)CSC.F: activation energy 259 ± 2 kJ/mol, energy change +41 ± 2 kJ/mol
→ C=C(C)CF.CS: activation energy 321 ± 2 kJ/mol, energy change +94 ± 2 kJ/mol
→ CCC(F)CSC: activation energy 366 ± 2 kJ/mol, energy change -10 ± 2 kJ/mol
→ CC1CCSC1.F: activation energy 377 ± 2 kJ/mol, energy change -31 ± 2 kJ/mol
→ CCC(CF)SC: activation energy 417 ± 2 kJ/mol, energy change +1 ± 2 kJ/mol